Calculated barriers (gas phase, electronic energies; from a machine-learned potential)

{
 "reactant": "COC1(SN)OC=C1C",
 "reactions_kj_mol": [
  {
   "product": "CO/C(SN)=C(\\C)C=O",
   "barrier": 82,
   "error": 3,
   "type": "ring opening"
  },
  {
   "product": "COC1=C(C)CO1.N=S",
   "barrier": 187,
   "error": 3
  },
  {
   "product": "C=O.CC1=C(SN)OC1",
   "barrier": 251,
   "error": 3,
   "type": "loss of formaldehyde"
  }
 ]
}

{
 "reactant": "C/C=C\\C1=CNC(N)COC1",
 "reactions_kj_mol": [
  {
   "product": "C/C=C\\C(C=N)COCC=N",
   "barrier": 196,
   "error": 3
  },
  {
   "product": "C/C=C\\C(=C\\NC=N)COC",
   "barrier": 467,
   "error": 3
  }
 ]
}

{
 "reactant": "C=CC(C)(F)C(N)=S",
 "reactions_kj_mol": [
  {
   "product": "C=CC(C)(F)C(=N)S",
   "barrier": 170,
   "error": 2,
   "type": "[1,3] hydrogen shift"
  },
  {
   "product": "C[C@]1(F)[C@@H]2CS[C@@]21N",
   "barrier": 207,
   "error": 2
  },
  {
   "product": "C/C=C(/C)F.N=C=S",
   "barrier": 246,
   "error": 2
  },
  {
   "product": "C/C=C(\\C)F.N=C=S",
   "barrier": 246,
   "error": 2
  },
  {
   "product": "CC1(F)CCSC1=N",
   "barrier": 309,
   "error": 9
  },
  {
   "product": "C#C.C/C(F)=C(/N)S",
   "barrier": 318,
   "error": 2,
   "type": "loss of acetylene"
  },
  {
   "product": "C=CC(C)F.N=C=S",
   "barrier": 403,
   "error": 2
  }
 ]
}

{
 "reactant": "C=C1COC(OC)=C1F",
 "reactions_kj_mol": [
  {
   "product": "COC(=O)C(F)=C1CC1",
   "barrier": 173,
   "error": 3,
   "type": "[1,5] shift of a group"
  },
  {
   "product": "CC1=C(F)C2(CO2)OC1",
   "barrier": 373,
   "error": 3
  }
 ]
}